Computed reactions and their energies (gas phase, electronic energies; ±0.6 kcal/mol)

product, reaction energy (kcal/mol)

From C[C@H]1O[C@]12CC=NS2
CC(=O)C1CC=NS1	-24
C=CC1(O)CC=NS1	-8